Loss of formaldehyde, calculated reaction energy (gas phase, electronic energies; products apart; closed-shell steps only; from a machine-learned potential, ±0.6 kcal/mol)

reaction energy in kcal/mol
CON(C=C(C)C)CO>>C=O.CC(C)/C=N/CO  -21.2
CC#CCOP(C)(=O)OC>>C=O.CC#CCO[PH](C)=O  47.6
C#C/C(=N\CCl)OC>>C=C=C=NCCl.C=O  28.4
C=C1C(=O)C=CCC1(C)OC>>C=O.CC1=C(C)C(=O)C=CC1  2.8